Computed reactions and their energies (electronic energies, gas phase; products apart; closed-shell steps only; machine-learned potential, ±0.6 kcal/mol)

C=C=[C:1]1[O:2][CH2:3][CH:4]1CN → C=C=[C:1]=[O:2].NC[CH:4]=[CH2:3] (retro-[2+2] cycloaddition): broken C1–C4, O2–C3; ΔE = +11.0 kcal/mol

C=C=[C:1]1[O:2]C[CH:3]1CN → C=C=[C:1]=[C:3](CN)C[OH:2] (rearrangement): broken C1–O2, C3–H4; formed O2–H4; ΔE = -3.8 kcal/mol